Loss of hydrogen chloride, calculated barrier and reaction energy (gas phase, electronic energies; products apart; closed-shell steps only; from a machine-learned potential)

(barrier, reaction energy; kJ/mol)
CO[C@@]1(Cl)NC[C@@H](Cl)C[C@@H]1O | COC1=NC[C@@H](Cl)C[C@@H]1O.Cl | 46 ± 3 | +33 ± 3
C=CONC(=C)Cl | C=C=NOC=C.Cl | 206 ± 2 | +87 ± 2
N[C@@]1(Cl)CCC[C@H]1Cl | Cl.N=C1CCCC1Cl | 87 ± 2 | +65 ± 2
SC1(Cl)OCOC[SiH2]1 | Cl.SC1=[SiH]COCO1 | 165 ± 2 | +145 ± 2
O[C@@H]1C[C@H](CCCl)CS1 | C=C[C@@H]1CS[C@H](O)C1.Cl | 271 ± 3 | +80 ± 3
C=CSC(N)(Cl)C(C)C | C=CSC(=N)C(C)C.Cl | 107 ± 3 | +39 ± 3
C[C@@H]1C(=O)C[C@@]1(C)Cl | C=C1CC(=O)C1C.Cl | 245 ± 2 | +97 ± 2
O=C(Cl)/C(F)=C1/CC1F | Cl.O=C=C(F)C1=C(F)C1 | 299 ± 3 | +230 ± 3
CC1(Cl)CC=C1C=O | C=C1CC=C1C=O.Cl | 227 ± 2 | +86 ± 2
NC1CCC1(Cl)Cl | Cl.NC1=C(Cl)CC1 | 249 ± 2 | +67 ± 2
CN(C)C(O)(Cl)CO | CN(C)C(=O)CO.Cl | 24 ± 2 | -20 ± 2
C=CP(C)Cl | C=C=PC.Cl | 301 ± 2 | +191 ± 1
CC[C@@H]1C=CS[C@]1(Cl)N=O | CCc1ccsc1N=O.Cl | 161 ± 9 | -50 ± 3
SC1(Cl)OCOC[SiH2]1 | Cl.S=C1OCOC[SiH2]1 | 99 ± 2 | +27 ± 2
CC[C@@](C)(Cl)[C@H](O)F | C=C(CC)C(O)F.Cl | 243 ± 2 | +93 ± 2
N#C/C(=N/OO)C(=O)Cl | Cl.N#Cc1nooc1=O | 99 ± 3 | -75 ± 3
N[C@@]1(Cl)CCC[C@H]1Cl | Cl.NC1=C(Cl)CCC1 | 100 ± 2 | +61 ± 2